Calculated reaction energies (gas phase, electronic energies; reactants and products apart)

Reactions of Br.CC(Br)C(F)F
* C[C@@H](Br)[C@H](F)Br.F, ΔE = 0.03 ± 0.02 eV

Reactions of Br.CC(Br)c1ccc(N)cc1
* C[C@@H](Br)C1=CC=C(N)C[C@H]1Br, ΔE = 0.28 ± 0.04 eV  (addition)
* C[C@@H](Br)[C@@H]1C=CC(N)=C[C@H]1Br, ΔE = 0.53 ± 0.04 eV  (addition)
* C[C@@H](Br)[C@@]1(Br)C=CC(N)=CC1, ΔE = 0.53 ± 0.04 eV  (addition)
* C[C@@H](Br)[C@]1(Br)C=C[C@H](N)C=C1, ΔE = 0.82 ± 0.04 eV  (addition)
* C[C@@H](Br)C1=C[C@@H](Br)[C@H](N)C=C1, ΔE = 0.72 ± 0.03 eV  (addition)

Reactions of Br.FCCBr
* BrCCBr.F, ΔE = -0.39 ± 0.02 eV

Reactions of Br.CC(Br)B(O)O
* CCBr.OB(O)Br, ΔE = -0.67 ± 0.02 eV

Reactions of Br.CC(Br)[Si](C)(C)C
* C.CC(Br)[Si](C)(C)Br, ΔE = -1.25 ± 0.02 eV
* CCBr.C[Si](C)(C)Br, ΔE = -1.18 ± 0.02 eV

Reactions of Br.CC(Br)CCO
* CC(Br)CCBr.O, ΔE = -0.41 ± 0.02 eV

Reactions of CC(=O)CC(C)Br.Cl
* C[C@@H](Br)C[C@](C)(O)Cl, ΔE = -0.39 ± 0.02 eV  (addition)

Reactions of CC(Br)c1ccco1.Cl
* C[C@@H](Br)[C@@]1(Cl)C=CCO1, ΔE = -0.06 ± 0.03 eV  (addition)
* C[C@@H](Br)[C@]1(Cl)C=CCO1, ΔE = -0.02 ± 0.03 eV  (addition)
* C[C@@H](Br)[C@H]1C=C[C@H](Cl)O1, ΔE = -0.02 ± 0.03 eV  (addition)
* C[C@@H](Br)[C@@H]1C=C[C@@H](Cl)O1, ΔE = -0.07 ± 0.03 eV  (addition)
* C[C@@H](Br)[C@@]1(Cl)CC=CO1, ΔE = -0.08 ± 0.03 eV  (addition)
* C[C@@H](Br)C1=C[C@@H](Cl)CO1, ΔE = -0.06 ± 0.03 eV  (addition)
* C[C@@H](Br)C1=CC[C@@H](Cl)O1, ΔE = -0.12 ± 0.03 eV  (addition)